Easiest reactions found, calculated (gas phase, no zero-point energy; relative to separate molecules; products apart, ions in contact; closed-shell steps only)

product, barrier, reaction energy (kcal/mol)

CC(=O)C(F)C=O
C/C(O)=C\F.[C-]#[O+]	43 ± 1	10 ± 1
CC(=O)O/C=C/F	51 ± 1	0 ± 1
C=C=O.O/C=C\F	60 ± 1	33 ± 1
C/C(O)=C(\F)C=O	60 ± 1	-2 ± 1
C=C1O[C@H](O)[C@@H]1F	61 ± 1	20 ± 1
CC(=O)/C(F)=C\O	65 ± 1	-3 ± 1
C=C(O)C(F)C=O	71 ± 1	10 ± 1
C[C@H]1OC(=O)[C@@H]1F	81 ± 1	-3 ± 1
CPC(SC=O)C(C)=N
C/P=C/C(C)=N.OC=S	42 ± 1	23 ± 1
C/C(N)=C/SC=O.C=P	42 ± 1	29 ± 1
CPC1=C(C)NC(O)S1	44 ± 1	-6 ± 1
C=C1N[C@H](O)S[C@@H]1PC	50 ± 1	2 ± 1
CP/C(SC=O)=C(/C)N	56 ± 1	-4 ± 1
C=O.CC(=N)C1SP1C	69 ± 1	13 ± 1
CC(=N)C1SCOP1C	75 ± 1	-15 ± 1
CPC(S)C(=N)CC=O	83 ± 1	8 ± 1
C/C=C1/CCC(C)P1C
C=CCC/C(CC)=P/C	68 ± 1	25 ± 1
CC[C@]12CC[C@@]1(C)P2C	88 ± 2	25 ± 1
NOC(N)/C(C=O)=C\O
NC=C(C=O)C=O.NO	23 ± 1	0 ± 1
CN=C=C(C)O.N#COCO
C/N=C1/C(OCO)=NC1(C)O	25 ± 1	-35 ± 1
C/C(O)=C(\N=C=O)N(C)CO	32 ± 1	-61 ± 1
N#CCCC=[NH2+]
N=CCCC#[NH+]	33 ± 1	16 ± 1
N=C1CCC1=[NH2+]	63 ± 1	15 ± 1
C=CC#N.C=[NH2+]	66 ± 1	9 ± 1
C=C1CC2=C1C(C)(N)CN2
C=C=C1C(=C)NCC1(C)N	38 ± 1	-11 ± 1
CC1=C2C(=NCC2(C)N)C1	69 ± 1	-3 ± 1
C=C1C[C@H]2N3C[C@](C)(N)[C@]123	72 ± 2	21 ± 1
C#CCC1=CC(C)(N)CN1	81 ± 2	-6 ± 1
CC1=CC2=C1C(C)(N)CN2	82 ± 1	29 ± 1
C=C1C(=O)N=C1N
C=C=C(N)N=C=O	32 ± 1	12 ± 1
C=C1C(=N)NC1=O	58 ± 1	-3 ± 1
C=C=C=O.N#CN	59 ± 1	42 ± 1
C=CC(=O)N=C=N	88 ± 1	-2 ± 1